Lowest calculated barriers found (electronic energies, gas phase; reactants and products apart; closed-shell steps only; from a machine-learned potential)

product, reaction energy, barrier (kJ/mol)

# C=C(C)c1ccccc1.CNC
CN(C)C(C)(C)c1ccccc1	-71 ± 4	211 ± 4  (addition)
C=C(C)[C@@H]1C=C[C@@H](CNC)C=C1	53 ± 4	304 ± 4  (addition)

# CCC(=S)C1CO1
C/C=C1/SC1CO	-18 ± 2	242 ± 2
CC[C@H]1S[C@@H]1C=O	-97 ± 2	253 ± 2
CC/C(S)=C1/CO1	47 ± 2	261 ± 2  ([1,3] hydrogen shift)
C/C=C(\S)C1CO1	10 ± 2	264 ± 2  ([1,3] hydrogen shift)
CCC(=S)C(C)=O	-110 ± 2	264 ± 9

# C=CO.CC(=O)Nc1ccccc1
CC(=O)NC1=CC=CC(CC=O)C1	1 ± 4	185 ± 4  (addition)
CC(=O)NC1=CC(CC=O)CC=C1	11 ± 4	187 ± 4  (addition)
CC(=O)NC1=CCC=CC1CC=O	13 ± 4	250 ± 4  (addition)

# CC(=O)F.OCC1N=C1F
CC(O)(F)N1C(F)=C1CO	110 ± 3	173 ± 3  (addition)
C[C@H](F)O[C@]1(F)N=C1CO	-25 ± 3	203 ± 3  (addition)

# CC#CCC(=O)/N=C\CN
C=C=C(C)C(CN)N=C=O	-52 ± 3	119 ± 3  ([3,3] sigmatropic shift)
CC#CC/C(O)=N/C=C/N	16 ± 3	144 ± 3  ([1,5] hydrogen shift)
CC#CC=C=O.N=CCN	122 ± 3	280 ± 3

# BO.CN(C)c1ccccc1
CN(C)C1=CCC=CC1BO	-14 ± 3	171 ± 3  (addition)
BOC1(N(C)C)C=CC=CC1	87 ± 3	192 ± 3  (addition)
BOC1C=CC(N(C)C)=CC1	77 ± 3	276 ± 3  (addition)
BO[C@H]1C=CC=C[C@@H]1N(C)C	99 ± 3	308 ± 3  (addition)